Isomers, calculated energies in kJ/mol (electronic energies, gas phase; best shapes found)

C/C=C/C1CC(C)=NC1=O  0
C/C=C/C1=C(O)N=C(C)C1  26 ± 3
C/C=C/C=C/C(C)N=C=O  35 ± 3
CC1=C[C@@H]2C[C@H](C)N1C2=O  63 ± 3
CC=C=CCC(C)N=C=O  97 ± 3
C=C[C@@H]1[C@@H]2CC(C)=N[C@]12O  115 ± 3

---

CP(C)C1COCC1=[OH+]  0
COCC(C#[O+])P(C)C  20 ± 3
C[O+](CC=C=O)P(C)C  45 ± 3
C/[O+]=C\C(C=O)P(C)C  53 ± 3
C=[O+]CC(C=O)P(C)C  145 ± 3

---

SC1=NOCNC1  0
CNCC1=NOS1  106 ± 9
CN/C=C(/[S-])[NH+]=O  124 ± 9
CNCC(=S)N=O  129 ± 9
CN/C=C1/SN1O  166 ± 9

---

C=C(C)/C(C=O)=N/C  0
C=N/C(=C/O)C(=C)C  20 ± 2
C=C(C)C1=NCC1O  21 ± 2
CC(C)=C=NCC=O  22 ± 2
C[C@@H]1CO[C@H]2CN=C12  80 ± 2

---

C/C=C(\C=N\S)CC  0
C/C=C(\C=[NH+]\[S-])CC  17 ± 2
C=C/C(=C\NS)CC  31 ± 2
CCC1=CN(S)C1C  84 ± 2

---

N#CCC(=N)C=O  0
N#CCC(=O)C=N  4 ± 2
N#CC[C@@]12N[C@@H]1O2  285 ± 2